Lowest calculated barriers found (gas phase, no zero-point energy; reactants and products apart; closed-shell steps only; from a machine-learned potential)

Start: C#C/C(P)=C\C.O=C1[BH2-][OH+]C1P
  C[C@@H]1C(P)=C=CO[C@]12[BH2-][OH+][C@H]2P   Ea = 146 ± 4 kJ/mol   energy change -5 ± 4 kJ/mol  ([4+2] cycloaddition)

* * *

Start: O=C(Br)C1(O)C=NN1
  N=N/C=C(/O)C(=O)Br   Ea = 84 ± 3 kJ/mol   energy change -17 ± 2 kJ/mol  (ring opening)
  Br.O=C1C=NN1.[C-]#[O+]   Ea = 143 ± 3 kJ/mol   energy change 64 ± 2 kJ/mol
  N/N=C\C(=O)C(=O)Br   Ea = 167 ± 3 kJ/mol   energy change -97 ± 2 kJ/mol
  C=NNC(=O)C(=O)Br   Ea = 227 ± 9 kJ/mol   energy change -114 ± 2 kJ/mol
  O[C@@]1(Br)O[C@]12C=NN2   Ea = 238 ± 2 kJ/mol   energy change 109 ± 2 kJ/mol
  O[C@@]1(Br)[C@H]2N=N[C@]21O   Ea = 242 ± 2 kJ/mol   energy change 176 ± 2 kJ/mol

* * *

Start: COC[Br+]C(C)C
  CC(C)[O+](C)CBr   Ea = 84 ± 2 kJ/mol   energy change -8 ± 2 kJ/mol  ([1,3] shift of a group)
  CCC[Br+]COC   Ea = 129 ± 2 kJ/mol   energy change 19 ± 2 kJ/mol

* * *

Start: CCOC(=S)N=C(C)C
  C=C(C)/N=C(\S)OCC   Ea = 131 ± 3 kJ/mol   energy change 39 ± 3 kJ/mol  ([1,5] hydrogen shift)
  CC(C)N=C=S.CC=O   Ea = 222 ± 3 kJ/mol   energy change 26 ± 3 kJ/mol  (loss of acetaldehyde)
  C=C(C)N1SC1OCC   Ea = 338 ± 9 kJ/mol   energy change 158 ± 3 kJ/mol

* * *

Start: C=NCCC(C)(O)NC
  C=NCCC(C)=O.CN   Ea = 159 ± 3 kJ/mol   energy change 34 ± 3 kJ/mol  (loss of methylamine)
  C=NCC/C(C)=N\C.O   Ea = 203 ± 3 kJ/mol   energy change 44 ± 3 kJ/mol  (loss of water)
  C=NCC.CNC(C)=O   Ea = 308 ± 3 kJ/mol   energy change -24 ± 3 kJ/mol
  C.C=NCCC(=O)NC   Ea = 309 ± 3 kJ/mol   energy change -41 ± 3 kJ/mol  (loss of methane)
  C=NC/C=C(/C)O.CN   Ea = 310 ± 3 kJ/mol   energy change 66 ± 3 kJ/mol  (loss of methylamine)
  C/N=C(/C)O.C=NCC   Ea = 377 ± 3 kJ/mol   energy change 37 ± 3 kJ/mol
  C.C=NCC/C(O)=N/C   Ea = 383 ± 3 kJ/mol   energy change 13 ± 3 kJ/mol  (loss of methane)

* * *

Start: CCCNO/C(N)=C/S
  CCC=N.NC(=O)CS   Ea = 92 ± 3 kJ/mol   energy change -183 ± 3 kJ/mol

* * *

Start: CC[C@@]1(C(C)=O)C[C@@H]1P
  CC/C(CC=P)=C(/C)O   Ea = 193 ± 3 kJ/mol   energy change 24 ± 3 kJ/mol
  CCC(C)(C=P)C(C)=O   Ea = 307 ± 9 kJ/mol   energy change -22 ± 3 kJ/mol

* * *

Start: C=C1C(CC)COC1(C)C
  C=C(C)C(=C)C(CC)CO   Ea = 281 ± 2 kJ/mol   energy change 53 ± 2 kJ/mol
  C.C=C1OCC(CC)C1=C   Ea = 322 ± 9 kJ/mol   energy change 78 ± 2 kJ/mol  (loss of methane)
  CCC(C=O)C(C)=C(C)C   Ea = 324 ± 2 kJ/mol   energy change 14 ± 2 kJ/mol
  CC1(C)OC[C@@H]2CCC[C@H]21   Ea = 445 ± 2 kJ/mol   energy change -23 ± 2 kJ/mol
  C#CC(C)(C)OCCCC   Ea = 471 ± 2 kJ/mol   energy change 143 ± 2 kJ/mol

* * *

Start: N=C=CCCO.ONC#CCl
  N/C(=C\CCO)C(Cl)=C=NO   Ea = 77 ± 3 kJ/mol   energy change -236 ± 3 kJ/mol  (addition)
  N#CC(CCO)/C(Cl)=C/NO   Ea = 80 ± 3 kJ/mol   energy change -331 ± 3 kJ/mol  (addition)
  N=CC(CCO)C(Cl)=C=NO   Ea = 113 ± 3 kJ/mol   energy change -225 ± 3 kJ/mol  (addition)
  N=C(CCCO)C(Cl)=C=NO   Ea = 116 ± 3 kJ/mol   energy change -245 ± 3 kJ/mol  (addition)
  N=C(CCCO)ONC#CCl   Ea = 158 ± 3 kJ/mol   energy change -160 ± 3 kJ/mol  (addition)

* * *

Start: CC1(F)N=C1F
  C/C(F)=N\[C]F   Ea = 146 ± 2 kJ/mol   energy change 48 ± 2 kJ/mol  (ring opening)
  CC(F)(F)C#N   Ea = 177 ± 2 kJ/mol   energy change -159 ± 2 kJ/mol
  CC1=NC1(F)F   Ea = 214 ± 2 kJ/mol   energy change -37 ± 2 kJ/mol  ([1,3] shift of a group)
  C=C(F)C(=N)F   Ea = 221 ± 9 kJ/mol   energy change -103 ± 2 kJ/mol
  C=C1N=C1F.F   Ea = 276 ± 2 kJ/mol   energy change 115 ± 2 kJ/mol  (loss of hydrogen fluoride)

* * *

Start: O=C1OP1.O=c1cccco1
  O=C1CC(P2OC2=O)C=CO1   Ea = 100 ± 3 kJ/mol   energy change -71 ± 3 kJ/mol  (addition)
  O=C1OP1OC1C=CC=CO1   Ea = 144 ± 3 kJ/mol   energy change -63 ± 3 kJ/mol  (addition)
  O=C1C=CC(P2OC2=O)CO1   Ea = 172 ± 3 kJ/mol   energy change -72 ± 3 kJ/mol  (addition)

* * *

Start: C=C1[C@@H]2[C@H]1N2F
  C=C1C=NC1F   Ea = 68 ± 2 kJ/mol   energy change -328 ± 2 kJ/mol
  C=C=C/C=N/F   Ea = 88 ± 2 kJ/mol   energy change -176 ± 2 kJ/mol